Substituent effects on [R]CN=C=N with hydrogen fluoride (addition), calculated (gas phase, no zero-point energy; relative to separate molecules; lowest routes found; ±2 kJ/mol)

R = chloro: F.N=C=NCCl → N/C(F)=N/CCl

| R | barrier (kJ/mol) | reaction energy (kJ/mol) |
|---|---|---|
| carbamoyl | 72 | -79 |
| trimethylsilyl | 85 | -74 |
| 2-oxopropyl | 98 | -69 |
| isopropyl | 102 | -71 |
| chloromethyl | 102 | -75 |
| methyl | 103 | -72 |
| H | 106 | -74 |
| allyl | 106 | -73 |
| methoxycarbonyl | 110 | -74 |
| hydroxy | 112 | -71 |
| oxiranyl | 114 | -72 |
| bromo | 122 | -77 |
| chloro | 122 | -75 |